Isomers, calculated energies in kcal/mol (gas phase, no zero-point energy; best shapes found; machine-learned potential, ±0.6 kcal/mol)

C[C@H]1CCCS[C@]1(C)O  0
C=C(C)C(C)(O)SCC  19
CCSC1(C)OC1(C)C  26